Computed reactions, easiest found (gas phase, no zero-point energy; closed-shell steps only; machine-learned potential)

{"reactant": "C1O[C@@H]2CO[C@H]1C2", "reactions_kcal_mol": [{"product": "OCC1CC=CO1", "reaction_energy": -1.1, "barrier": 73.3, "error": 0.3}, {"product": "OCC1C=CCO1", "reaction_energy": 2.6, "barrier": 82.5, "error": 0.3}, {"product": "O=CC1CCCO1", "reaction_energy": -6.0, "barrier": 83.5, "error": 2.0}, {"product": "C1C[C@@H]2OC[C@H]1O2", "reaction_energy": -8.0, "barrier": 85.8, "error": 0.3}, {"product": "C=C(C)OCC=O", "reaction_energy": 5.8, "barrier": 92.9, "error": 0.3}, {"product": "C1C[C@H]2OC[C@H]2O1", "reaction_energy": 9.8, "barrier": 99.9, "error": 0.3}]}